Calculated reaction energies (gas phase, electronic energies; products apart; closed-shell steps only; machine-learned potential, ±0.03 eV)

C=C(C)C/C(Cl)=C/C
- C=CC1(Cl)CC1(C)C: energy change +0.45 eV
- C=C(C)C=C=CC.Cl: energy change +1.19 eV
- C#CC.C=C(Cl)CC: energy change +1.65 eV
- CC1=C(Cl)CC(C)C1: energy change -0.78 eV

* * *

C=C=C(CC)C(=C)C#CCl
- C=C1CC(C#CCl)=C1CC: energy change -0.38 eV
- C=C=C1CC/C(=C/Cl)C1=C: energy change -1.54 eV

* * *

CCC1(NC)C=CCCC1
- C=C.CNC1=CCCCC1: energy change +0.86 eV
- CCC/C=C\C(CC)=N/C: energy change +0.48 eV
- C=CCCC/C(CC)=N\C: energy change +0.60 eV
- CCC/C=C\C(CC)=N\C: energy change +0.52 eV